Calculated relative energies of isomers, kcal/mol (gas phase, electronic energies; best shapes found)

COc1ccc(CC(C)=O)cc1  0.0
C=C(O)Cc1ccc(OC)cc1  11.2 ± 0.5
COc1ccc([C@H]2C[C@H]2O)cc1  25.1 ± 0.5

NNC(=O)C=O  0.0
O=C1NNC1O  15.6 ± 0.4
N=[NH+]/C(O)=C/[O-]  24.6 ± 0.5
OC1=NNC1O  27.1 ± 0.4
N=[NH+]/C([O-])=C\O  40.7 ± 2.0

O=[N+]([O-])/C=C(\O)CS  0.0
O=C(/C=[N+](/[O-])O)CS  4.5 ± 0.6
O=NO/C=C(\O)CS  9.0 ± 0.6
O=N/C=C(\O)C[SH]=O  15.1 ± 0.6
[O-]/[N+](O)=C\C1(O)CS1  16.8 ± 0.6
[O-]/[N+](O)=C/C1(O)CS1  21.2 ± 0.6
[O-][N+](O)=C=C(O)CS  46.4 ± 0.6

COC(C)NC(=S)NO  0.0
COC(C)N/C(S)=N\O  8.1 ± 0.6
COC(C)/N=C(/S)NO  21.9 ± 0.6
COC(C)/N=C(\[S-])[NH2+]O  22.7 ± 0.6
COC(C)[NH2+]/C([S-])=N\O  25.3 ± 0.6

CC(C)C/C(O)=C\C(N)=O  0.0
CC(C)C/C(O)=C\C(=N)O  12.5 ± 0.7
CC(C)/C=C(O)\C=C(\N)O  19.2 ± 0.7

CCC=C=NP1CC1  0.0
CCC(=C=N)P1CC1  2.1 ± 0.6
C=PCC(=C=N)CC  9.8 ± 0.6
CCC#C/N=P/CC  11.9 ± 0.6
CCC#CNP1CC1  13.6 ± 0.6